Lowest calculated barriers found (electronic energies, gas phase; relative to separate molecules; closed-shell steps only)

reactant: CC1OOC1=O.CNN1CC1=S
product: CNN1C[C-]1[S+]1OC(=O)C(C)O1
barrier: 22.0 ± 2.2 kcal/mol
reaction energy: -34.9 ± 0.8 kcal/mol

reactant: C=CC=C.COP(=O)(OC)OC
product: C=CC(C)COP(=O)(OC)OC
barrier: 58.7 ± 2.2 kcal/mol
reaction energy: -23.6 ± 0.8 kcal/mol

reactant: C=CC=C.COP(=O)(OC)OC
product: COP1(OC)(OC)CC=CCO1
barrier: 59.3 ± 0.9 kcal/mol
reaction energy: +26.6 ± 0.9 kcal/mol

reactant: C=CC=C.COP(=O)(OC)OC
product: C=C/C=C\P(O)(OC)(OC)OC
barrier: 69.2 ± 0.8 kcal/mol
reaction energy: +31.2 ± 0.8 kcal/mol

reactant: C=CC=C.COP(=O)(OC)OC
product: C=CCCCOP(=O)(OC)OC
barrier: 72.1 ± 2.2 kcal/mol
reaction energy: -22.3 ± 0.8 kcal/mol